Computed reactions and their energies (electronic energies, gas phase; products apart; closed-shell steps only; ±0.5 kcal/mol)

**O=C(O)/C=C\c1ccc(C(F)(F)F)cc1**
→ OC1=CC=C2C=CC(C(F)(F)F)=CC2O1: energy change +34 kcal/mol
→ O=C=C/C=C1/C=CC(C(F)(F)F)=CC1O: energy change +47 kcal/mol
→ OC1=C[C@H]2[C@@H]3C=C(C(F)(F)F)C=C[C@]23O1: energy change +50 kcal/mol
→ O[C@]12C=CC3=C[C@H](O1)C(C(F)(F)F)=C[C@@H]32: energy change +76 kcal/mol
**CC(=O)O/C=C/CCO**
→ C=CCOC(C)=O.C=O: energy change +21 kcal/mol
→ CC(=O)C(C=O)CCO: energy change +2 kcal/mol
→ C#CCCO.CC(=O)O: energy change +26 kcal/mol
→ C=C=O.O=CCCCO: energy change +28 kcal/mol
→ C=C/C=C/OC(C)=O.O: energy change +9 kcal/mol
→ C=C(O)O/C=C/CCO: energy change +27 kcal/mol
**CC(=O)O/C=C/c1ccco1**
→ O=C1CC(c2ccco2)CO1: energy change -11 kcal/mol
→ C=C=O.O/C=C/c1ccco1: energy change +37 kcal/mol
→ C=C(O)O/C=C/c1ccco1: energy change +26 kcal/mol
→ CC(=O)O[C@H]1C=C=C[C@H]1C=O: energy change +74 kcal/mol
**COC/C=C/c1ccc(N)cc1**
→ C=CCc1ccc(N)cc1.C=O: energy change +13 kcal/mol
**CC#C/C=C/c1ccncc1**
→ CC1=C=CC=C2C=CN=CC12: energy change +41 kcal/mol
→ CC=C=CC1C2=C1C=NC=C2: energy change +56 kcal/mol
**CN(C)/C=C/P(=O)(O)O**
→ C[N+](C)=CCP(=O)([O-])O: energy change +10 kcal/mol
→ CN1CC1C=P(O)(O)O: energy change +57 kcal/mol
**[N-]=[N+]=NC(=O)/C=C\[N+](=O)[O-]**
→ N#N.O=C=N/C=C\[N+](=O)[O-]: energy change -57 kcal/mol
→ [N-]=[N+]=NC1C=[N+]([O-])OC1=O: energy change 0 kcal/mol
**CC#C/C=C/c1ccco1**
→ CC1=C=CC=C2OC=CC12: energy change +34 kcal/mol
→ C=C=C=CCc1ccco1: energy change +18 kcal/mol
**CC(=O)/C=C\P(C)(C)=O**
→ C=C1C=CP(C)(C)(O)O1: energy change +10 kcal/mol
**C=CN[N+](=O)[O-]**
→ C=C/N=[N+](\[O-])O: energy change +6 kcal/mol
→ N=CCON=O: energy change -12 kcal/mol
→ C=C=N.O=NO: energy change +6 kcal/mol
→ C/C=N/[N+](=O)[O-]: energy change -3 kcal/mol
→ ON1NC=CO1: energy change +13 kcal/mol
**O=C/C=C\OO**
→ O/C=C\C1OO1: energy change +7 kcal/mol
→ OC1C=COO1: energy change -7 kcal/mol
→ O.O=C=CC=O: energy change -58 kcal/mol
→ O=C[C@H]1O[C@H]1O: energy change -48 kcal/mol
**C=CC(C)(C)C**
→ C=C.C=C(C)C: energy change +25 kcal/mol
→ CC1CC1(C)C: energy change +6 kcal/mol